Isomers by computed energy, kJ/mol (electronic energies, gas phase; best shapes found; ±4 kJ/mol)

| isomer | energy |
|---|---|
| C[C@@H]1COCC[C@@H](Cl)C1 | 0 |
| C=C(Cl)CC(CC)CO | 45 |
| C=C(Cl)CC(C)COC | 77 |

| isomer | energy |
|---|---|
| CC(=O)C(=O)CCC(=O)C(F)(F)F | 0 |
| CC(=O)C1=CCC(O)(C(F)(F)F)O1 | 2 |
| CC1(O)OC(C(F)(F)F)=CCC1=O | 4 |
| CC(=O)C1(O)CC=C(C(F)(F)F)O1 | 11 |
| CC(=O)/C(O)=C/CC(=O)C(F)(F)F | 11 |
| O=CCC(=O)CCC(=O)C(F)(F)F | 17 |
| C=C(O)C(=O)CCC(=O)C(F)(F)F | 18 |
| CC(=O)/C(O)=C\CC(=O)C(F)(F)F | 40 |